Calculated reaction path (gas phase, no zero-point energy; machine-learned potential, ±2 kJ/mol)

CCC/C(C)=C(\O)S → CCCC(C)=C=S.O (loss of water)

20
reactant, positions in Å
C 0.257 2.104 0.746
C 0.564 0.785 1.440
C -0.426 -0.330 1.077
C -0.465 -0.662 -0.397
C -1.612 -0.124 -1.199
C 0.485 -1.440 -0.933
O 1.546 -1.960 -0.240
S 0.476 -2.001 -2.601
H -0.733 2.467 1.022
H 0.982 2.869 1.021
H 0.287 1.990 -0.336
H 0.556 0.926 2.522
H 1.578 0.475 1.173
H -1.428 -0.028 1.388
H -0.194 -1.225 1.662
H -1.745 0.943 -1.008
H -1.465 -0.262 -2.267
H -2.545 -0.618 -0.918
H 1.517 -1.618 0.659
H 1.807 -2.080 -2.692

20
transition state, 172 kJ/mol above the reactant
C 0.148 2.048 0.885
C 0.535 0.683 1.434
C -0.407 -0.445 1.001
C -0.520 -0.621 -0.492
C -1.698 -0.030 -1.208
C 0.381 -1.301 -1.198
O 1.542 -1.932 -0.444
S 0.737 -1.806 -2.802
H -0.868 2.310 1.183
H 0.816 2.824 1.256
H 0.193 2.061 -0.203
H 0.559 0.716 2.525
H 1.559 0.452 1.118
H -1.403 -0.235 1.396
H -0.079 -1.379 1.460
H -1.777 1.041 -1.014
H -1.624 -0.185 -2.282
H -2.621 -0.493 -0.855
H 2.133 -1.228 -0.135
H 1.836 -2.272 -1.503

20
product, +47 kJ/mol relative to the reactant
C 0.162 2.390 0.509
C 0.756 1.079 1.003
C -0.194 -0.105 0.831
C -0.582 -0.356 -0.615
C -1.994 -0.080 -1.062
C 0.307 -0.794 -1.472
O 1.345 -3.331 0.490
S 1.374 -1.339 -2.483
H -0.772 2.609 1.030
H 0.838 3.227 0.668
H -0.056 2.337 -0.559
H 1.017 1.162 2.059
H 1.680 0.865 0.463
H -1.117 0.079 1.386
H 0.262 -1.006 1.242
H -2.245 0.964 -0.875
H -2.129 -0.286 -2.122
H -2.693 -0.701 -0.498
H 2.291 -3.474 0.536
H 1.197 -3.031 -0.411

Bond lengths, start to saddle to product (Å; atoms in order): C6-O7 1.37, 1.52, 3.37; S8-H20 1.34, 1.76, 2.68; O7-H20 2.47, 1.15, 0.96